Computed reactions and barriers (gas phase, electronic energies; reactants and products apart; from a machine-learned potential, ±1 kcal/mol)

CS(=O)(=O)C[C:1](N=[N+]=[N-])=[O:2].C[N+](=[CH2:3])[O-:4]>>CN1[CH2:3][O:2][C:1](CS(C)(=O)=O)(N=[N+]=[N-])[O:4]1
formed C1–O4, O2–C3
reaction energy -7.6 kcal/mol, barrier 15.6 kcal/mol

C=[N+:3](C)[O-:4].[N-]=[N+]=NC(=O)C[S:1](=O)(=O)[CH3:2]>>C=[N:3]C.[N-]=[N+]=NC(=O)C[S:1](=O)(=O)[O:4][CH3:2]
broken S1–C2, N3–O4; formed S1–O4, C2–O4
reaction energy -27.6 kcal/mol, barrier 83.5 kcal/mol